Calculated relative energies of isomers, kcal/mol (electronic energies, gas phase; best shapes found; from a machine-learned potential, ±0.6 kcal/mol)

O=C1CC(Cl)=CS1  0.0
Oc1cc(Cl)cs1  4.5
O=C=C/C(Cl)=C\S  27.4
O=C/C=C(/Cl)C=S  29.4
O=C=CC(Cl)C=S  31.8
O=C1CC1(Cl)C=S  50.9

---

C=C(C(C)=O)C(N)N  0.0
C=C(O)C(=C)C(N)N  9.3
CC1=C(C(N)N)CO1  27.0

---

C[C@@H]1O[C@H](C)C(=N)[C@H]1F  0.0
C[C@H](C#N)O[C@@H](C)CF  4.4
C[C@@H]1[C]N[C@](C)(CF)O1  30.7

---

C=CC(=S)C(C)(C)N/N=C/C  0.0
C=CC(=S)C(C)(C)/N=N/CC  2.8
C=C=C(S/N=C/C)C(C)(C)N  2.8
C=C=C(S)C(C)(C)N/N=C/C  14.9
C=C=C1SN(CC)NC1(C)C  15.1
C=C=C(SN(N)CC)C(=C)C  31.8